Computed reactant, transition state and product (gas phase, no zero-point energy; machine-learned potential, ±0.03 eV)

C[C@@]1(S)COCO[C@H]1C(=O)F → CC(=S)COCO/C=C(/O)F

Start (Å)
C 0.703 -0.795 -1.387
C 0.138 -0.706 0.024
S -0.597 -2.274 0.576
C 1.252 -0.432 1.045
O 1.810 0.853 0.852
C 0.824 1.826 1.012
O -0.188 1.708 0.044
C -0.858 0.473 0.160
C -1.929 0.403 -0.905
O -2.833 -0.363 -0.930
F -1.747 1.286 -1.888
H 1.151 0.155 -1.672
H -0.077 -1.045 -2.106
H 1.461 -1.575 -1.430
H -1.565 -2.329 -0.346
H 0.847 -0.513 2.061
H 2.056 -1.154 0.924
H 1.287 2.794 0.863
H 0.381 1.746 2.015
H -1.362 0.389 1.130

Saddle point (Å), 2.08 eV above the start
C 0.739 -0.795 -1.460
C 0.262 -1.011 -0.050
S -0.650 -2.378 0.349
C 1.223 -0.521 1.024
O 1.770 0.764 0.777
C 0.877 1.791 1.033
O -0.197 1.821 0.109
C -1.001 0.731 0.251
C -1.835 0.369 -0.776
O -2.645 -0.630 -0.741
F -1.707 0.957 -1.948
H 0.990 0.248 -1.646
H -0.002 -1.140 -2.177
H 1.645 -1.389 -1.597
H -2.133 -1.450 -0.344
H 0.739 -0.559 2.003
H 2.069 -1.208 1.031
H 1.407 2.728 0.907
H 0.465 1.696 2.047
H -1.267 0.416 1.252

Product (Å), +1.79 eV from the start
C 0.876 -0.975 -1.497
C 0.524 -1.342 -0.096
S -0.508 -2.536 0.308
C 1.293 -0.619 0.990
O 1.722 0.681 0.629
C 0.894 1.733 1.026
O -0.206 1.958 0.175
C -1.215 1.052 0.351
C -1.915 0.566 -0.668
O -2.926 -0.303 -0.540
F -1.657 0.926 -1.927
H 0.692 0.086 -1.664
H 0.318 -1.574 -2.208
H 1.948 -1.127 -1.642
H -2.576 -1.201 -0.651
H 0.711 -0.607 1.912
H 2.200 -1.202 1.171
H 1.495 2.632 0.971
H 0.533 1.558 2.048
H -1.456 0.738 1.358

Changing bonds at start, saddle and product (Å; atoms numbered as listed): C2-C8 1.55, 2.17, 2.99; S3-H15 1.34, 1.88, 2.64; O10-H15 2.41, 1.04, 0.97


C/C=C(\CN(C)S)C(F)=S → CC/C(C[N+](C)=S)=C(/F)[S-] ([1,5] hydrogen shift)

Start (Å)
C -0.157 2.060 -1.018
C -1.062 0.897 -0.800
C -0.713 -0.390 -0.623
C 0.713 -0.893 -0.568
N 1.271 -0.979 0.785
C 1.426 0.308 1.448
S 0.600 -2.179 1.771
C -1.801 -1.377 -0.486
F -1.435 -2.572 -0.970
S -3.284 -1.183 0.115
H 0.882 1.778 -1.159
H -0.213 2.737 -0.163
H -0.486 2.627 -1.889
H -2.124 1.116 -0.796
H 0.777 -1.883 -1.010
H 1.362 -0.229 -1.137
H 0.465 0.802 1.636
H 1.926 0.152 2.400
H 2.040 0.959 0.826
H -0.624 -1.658 2.025

Saddle point (Å), 1.34 eV above the start
C -0.808 1.798 0.390
C -1.406 0.415 0.248
C -0.901 -0.506 -0.698
C 0.581 -0.713 -0.782
N 1.217 -0.714 0.558
C 2.379 0.160 0.701
S 0.326 -1.091 1.887
C -1.778 -1.487 -1.268
F -1.117 -2.421 -1.988
S -3.401 -1.568 -1.209
H 0.276 1.788 0.338
H -1.095 2.245 1.340
H -1.179 2.435 -0.413
H -2.485 0.372 0.358
H 0.807 -1.647 -1.289
H 1.057 0.098 -1.336
H 2.140 1.216 0.552
H 2.788 0.031 1.697
H 3.126 -0.135 -0.035
H -0.964 -0.177 1.335

Product (Å), +0.88 eV from the start
C -0.919 1.853 0.226
C -1.520 0.466 0.452
C -0.950 -0.563 -0.467
C 0.543 -0.659 -0.595
N 1.228 -0.635 0.694
C 2.546 -0.020 0.687
S 0.759 -1.620 1.912
C -1.754 -1.383 -1.246
F -1.086 -2.247 -2.048
S -3.407 -1.417 -1.305
H 0.153 1.862 0.419
H -1.378 2.571 0.902
H -1.088 2.194 -0.794
H -2.599 0.491 0.324
H 0.828 -1.554 -1.145
H 0.893 0.205 -1.168
H 2.468 1.023 0.380
H 2.960 -0.077 1.689
H 3.208 -0.542 -0.008
H -1.321 0.149 1.479

Bond lengths, start to saddle to product (Å; atoms in order): S7-H20 1.35, 1.67, 2.76; C2-H20 3.83, 1.31, 1.09